Calculated reaction energies (gas phase, electronic energies; reactants and products apart; closed-shell steps only)

C/C=N\C1(C=S)CO1
  CC/N=C(\C=O)C=S   energy change -74 ± 2 kJ/mol


Cc1ccc(C2CCC2=O)cc1
  C=C.Cc1ccc(C=C=O)cc1   energy change 108 ± 2 kJ/mol  (retro-[2+2] cycloaddition)
  Cc1ccc(C2(C=O)CC2)cc1   energy change 20 ± 2 kJ/mol
  Cc1ccc(C2=C(O)CC2)cc1   energy change 36 ± 2 kJ/mol
  Cc1ccc([C@@H]2C[C@@H]2C=O)cc1   energy change 27 ± 2 kJ/mol


CC1SC1=C=O.CSC1(S)CO1
  CS[C@@]1(S[C@@]2(C=O)S[C@H]2C)CO1   energy change -161 ± 4 kJ/mol  (addition)


C=NC(O)(CO)CCO
  C/N=C(\O)CCO.C=O   energy change 43 ± 3 kJ/mol  (loss of formaldehyde)
  OCC1(O)CCOCN1   energy change -36 ± 3 kJ/mol
  C/N=C(\O)CO.C=CO   energy change 57 ± 3 kJ/mol
  OCCC1(O)COCN1   energy change -30 ± 3 kJ/mol
  C=CC(O)(CO)N=C.O   energy change 57 ± 3 kJ/mol  (loss of water)
  C=N/C(=C\O)CCO.O   energy change 67 ± 3 kJ/mol  (loss of water)
  C=N.O=C(CO)CCO   energy change 49 ± 3 kJ/mol
  C=NC(=O)CO.CCO   energy change 45 ± 3 kJ/mol  (loss of ethanol)
  C=NC(C)(O)CO.C=O   energy change 74 ± 3 kJ/mol  (loss of formaldehyde)


C=C=C(N)/N=C(/N)F
  C=C1C(N)=NC1(N)F   energy change -50 ± 2 kJ/mol  (ring closure (ring of 4))
  C#C/C(N)=N\C(N)F   energy change -4 ± 2 kJ/mol  ([1,5] hydrogen shift)
  C=C=C(N)NC(=N)F   energy change -6 ± 2 kJ/mol  ([1,3] hydrogen shift)
  C=C=C(N)N=C=N.F   energy change 74 ± 2 kJ/mol  (loss of hydrogen fluoride)


CC1=C[C@@]23N[C@@]12O3.CCNCC=O
  CC[NH+](CC=O)c1cc(C)c([NH-])o1   energy change -320 ± 4 kJ/mol


C/N=C(/O)ON.CC1=CCC1S
  CN(C(=O)ON)[C@@]1(C)CC[C@@H]1S   energy change -193 ± 4 kJ/mol  (addition)
  C=N[C@@](O)(ON)[C@@]1(C)CC[C@@H]1S   energy change -106 ± 4 kJ/mol  (addition)
  CC1=CCC1S.CNC(=O)ON   energy change -109 ± 4 kJ/mol  (hydrogen shift, carried by another molecule)
  C=N[C@@](O)(ON)[C@H]1C[C@H](S)[C@@H]1C   energy change -96 ± 4 kJ/mol  (addition)
  CC1=C(S)C[C@@H]1N(C)[C@@H](O)ON   energy change -63 ± 4 kJ/mol  (addition)


F[C@@H]1C[C@]1(F)Cl.S=CCCl
  F[C@@H]1S[C@@H](CCl)C[C@]1(F)Cl   energy change -245 ± 3 kJ/mol


C=C(N=C=S)N(C)N
  CN(N)C1=NC(=S)C1   energy change 28 ± 2 kJ/mol  (ring closure (ring of 4))
  Cc1nc(=S)[nH]n1C   energy change -109 ± 2 kJ/mol


CC1[BH-]2C(O)=[N+]=NC21C
  CC1=NNC(=O)BC1C   energy change -144 ± 3 kJ/mol
  CCC1(C)BC(=O)N=N1   energy change -36 ± 3 kJ/mol


COC1=COC(OC)=C(C)C1
  CO[C@@H]1C=C(C)[C@]2(OC)O[C@H]12   energy change 63 ± 2 kJ/mol


C#CC(C)(P)CN
  C=C=C(C)P.C=N   energy change 81 ± 2 kJ/mol
  C=C1NCC1(C)P   energy change -40 ± 2 kJ/mol
  CC1=C(P)CNC1   energy change -114 ± 2 kJ/mol
  C#CC(C)P.C=N   energy change 98 ± 2 kJ/mol